Computed reactions, easiest found (gas phase, no zero-point energy; reactants and products apart; closed-shell steps only)

# C1=NCONC1.C=C1SCSS1
1. CC1(N2C=CNOC2)SCSS1; barrier 37.0 ± 2.2 kcal/mol, ΔE = -15.1 ± 0.8 kcal/mol  (addition)
2. CC1(N2CC=NCO2)SCSS1; barrier 50.2 ± 0.9 kcal/mol, ΔE = -24.0 ± 0.9 kcal/mol  (addition)

# CC(=O)CBr.c1cc[nH]c1
1. C[C@@](O)(CBr)[C@H]1C=CN=C1; barrier 39.8 ± 0.7 kcal/mol, ΔE = 2.9 ± 0.7 kcal/mol  (addition)
2. C/C(O)=C\Br.C1=CCN=C1; barrier 40.0 ± 0.7 kcal/mol, ΔE = 25.7 ± 0.7 kcal/mol
3. C[C@@](O)(CBr)[C@@H]1C=CN=C1; barrier 40.4 ± 0.7 kcal/mol, ΔE = 2.7 ± 0.7 kcal/mol  (addition)
4. CC(O)(CBr)n1cccc1; barrier 46.4 ± 0.7 kcal/mol, ΔE = -12.0 ± 0.7 kcal/mol  (addition)
5. CC(O)(CBr)c1cc[nH]c1; barrier 65.0 ± 0.7 kcal/mol, ΔE = -13.7 ± 0.7 kcal/mol  (addition)
6. C[C@@H](CBr)O[C@@H]1C=CN=C1; barrier 71.7 ± 0.8 kcal/mol, ΔE = 20.3 ± 0.7 kcal/mol  (addition)
7. C.O=C(CBr)n1cccc1; barrier 79.3 ± 0.7 kcal/mol, ΔE = -7.1 ± 0.7 kcal/mol
8. C[C@@](O)(CBr)[C@H]1C=C=CN1; barrier 85.1 ± 0.7 kcal/mol, ΔE = 59.0 ± 0.7 kcal/mol  (addition)

# O=C=C=C1[C@@H](Cl)[C@H]1S
1. O=C=C/C(C=S)=C\Cl; barrier 9.6 ± 0.6 kcal/mol, ΔE = -44.6 ± 0.6 kcal/mol
2. O=CC#CC(Cl)C=S; barrier 27.2 ± 0.6 kcal/mol, ΔE = -14.4 ± 0.6 kcal/mol
3. O=C=C=C/C(Cl)=C/S; barrier 61.4 ± 2.1 kcal/mol, ΔE = -28.9 ± 0.6 kcal/mol

# CCO.FC(F)(F)OCBr
1. CBr.CC=O.OC(F)(F)F; barrier 73.9 ± 0.7 kcal/mol, ΔE = -2.3 ± 0.7 kcal/mol  (loss of bromomethane)
2. CBr.CC(O)OC(F)(F)F; barrier 75.7 ± 0.7 kcal/mol, ΔE = -13.9 ± 0.7 kcal/mol
3. CCOC(F)(F)F.OCBr; barrier 87.4 ± 0.7 kcal/mol, ΔE = -6.8 ± 0.7 kcal/mol
4. C=O.CC(O)Br.FC(F)F; barrier 98.3 ± 0.7 kcal/mol, ΔE = 13.6 ± 0.7 kcal/mol  (loss of formaldehyde)
5. C=O.FC(F)F.OCCBr; barrier 113.3 ± 0.7 kcal/mol, ΔE = 17.9 ± 0.7 kcal/mol  (loss of formaldehyde)

# CC(C)CBr.S
1. Br.CC(C)CS; barrier 58.6 ± 0.4 kcal/mol, ΔE = 0.7 ± 0.4 kcal/mol

# CC(=O)CBr.O
1. CC(O)(O)CBr; barrier 36.0 ± 0.4 kcal/mol, ΔE = -10.8 ± 0.4 kcal/mol  (addition)
2. Br.CC(=O)CO; barrier 56.5 ± 0.4 kcal/mol, ΔE = 4.7 ± 0.5 kcal/mol
3. C.O=C(O)CBr; barrier 71.1 ± 0.4 kcal/mol, ΔE = -9.0 ± 0.4 kcal/mol

# C#N.C=CCCBr
1. N=CC/C=C/CBr; barrier 34.5 ± 0.5 kcal/mol, ΔE = -9.9 ± 0.5 kcal/mol  (addition)
2. C=NC/C=C/CBr; barrier 43.9 ± 0.5 kcal/mol, ΔE = -1.6 ± 0.5 kcal/mol  (addition)
3. BrCCC1CC=N1; barrier 64.8 ± 2.1 kcal/mol, ΔE = -2.1 ± 0.5 kcal/mol  ([2+2] cycloaddition)
4. BrCCC1C=NC1; barrier 65.1 ± 2.1 kcal/mol, ΔE = 0.9 ± 0.5 kcal/mol  ([2+2] cycloaddition)

# C=C[C@@](C)(Cl)[C@@H](N)F
1. C=CC(C)(Cl)C=N.F; barrier 45.8 ± 0.6 kcal/mol, ΔE = 16.0 ± 0.6 kcal/mol  (loss of hydrogen fluoride)
2. C=CC(C)Cl.N=CF; barrier 100.4 ± 0.6 kcal/mol, ΔE = 20.1 ± 0.6 kcal/mol

# C=CC(=C)OC.SCBr
1. C=CC(C)(OC)SCBr; barrier 34.4 ± 0.7 kcal/mol, ΔE = -19.6 ± 0.6 kcal/mol  (addition)
2. CO/C(C)=C/CC(S)Br; barrier 47.8 ± 0.6 kcal/mol, ΔE = -25.6 ± 0.6 kcal/mol  (addition)
3. C/C=C(\CC(S)Br)OC; barrier 53.4 ± 2.1 kcal/mol, ΔE = -22.7 ± 0.6 kcal/mol  (addition)

# C#CCBr.Cl
1. C=C(Cl)CBr; barrier 40.3 ± 0.3 kcal/mol, ΔE = -32.4 ± 0.3 kcal/mol  (addition)
2. Cl/C=C/CBr; barrier 47.2 ± 0.3 kcal/mol, ΔE = -31.7 ± 0.3 kcal/mol  (addition)

# C[C@@H]1O[C@H]1[C@@H](C)S
1. C=C[C@@H](O)[C@@H](C)S; barrier 62.9 ± 0.5 kcal/mol, ΔE = -7.4 ± 0.5 kcal/mol
2. CC(=O)CC(C)S; barrier 63.1 ± 2.1 kcal/mol, ΔE = -24.7 ± 0.5 kcal/mol
3. C=C[C@@H]1O[C@H]1C.S; barrier 73.9 ± 2.1 kcal/mol, ΔE = 22.6 ± 0.5 kcal/mol  (loss of hydrogen sulfide)

# CS.OCCCBr
1. CSCCCBr.O; barrier 65.9 ± 0.5 kcal/mol, ΔE = -11.3 ± 0.5 kcal/mol